Calculated reaction path (gas phase, no zero-point energy; ±0.6 kcal/mol)

C[C@H]1C[C@H](C)[C@H](Cl)CO1 → C[C@H]1C[C@H](C)C=CO1.Cl (loss of hydrogen chloride)

Start (Å)
C 2.277 1.555 0.125
C 1.039 0.783 0.504
C -0.010 0.761 -0.616
C -0.739 -0.584 -0.671
C -2.019 -0.511 -1.485
C -0.940 -1.119 0.737
Cl -2.012 -0.020 1.690
C 0.421 -1.287 1.427
O 1.448 -0.552 0.797
H 2.748 1.086 -0.738
H 2.017 2.580 -0.137
H 2.992 1.571 0.945
H 0.594 1.210 1.410
H -0.732 1.565 -0.458
H 0.470 0.938 -1.580
H -0.064 -1.307 -1.138
H -1.804 -0.162 -2.494
H -2.725 0.183 -1.030
H -2.499 -1.487 -1.557
H -1.475 -2.064 0.723
H 0.725 -2.332 1.361
H 0.339 -1.011 2.481

Saddle point (Å), 54.2 kcal/mol above the start
C 2.379 1.445 0.074
C 1.123 0.712 0.469
C 0.067 0.705 -0.642
C -0.726 -0.609 -0.771
C -2.116 -0.402 -1.344
C -0.682 -1.423 0.451
Cl -1.986 0.255 2.083
C 0.456 -1.379 1.264
O 1.528 -0.626 0.837
H 2.846 0.954 -0.780
H 2.134 2.468 -0.206
H 3.087 1.467 0.898
H 0.680 1.160 1.360
H -0.652 1.496 -0.427
H 0.531 0.921 -1.606
H -0.146 -1.267 -1.446
H -2.055 0.122 -2.296
H -2.704 0.189 -0.643
H -2.622 -1.353 -1.511
H -1.496 -2.085 0.711
H 0.734 -2.231 1.871
H -0.332 -0.726 1.950

Product (Å), 6.5 kcal/mol from the start
C 2.093 1.668 0.195
C 0.951 0.684 0.244
C 0.461 0.258 -1.130
C -0.718 -0.709 -1.012
C -2.047 0.020 -0.816
C -0.424 -1.686 0.091
Cl -1.729 0.008 3.080
C 0.607 -1.533 0.933
O 1.423 -0.455 0.981
H 2.907 1.271 -0.410
H 1.757 2.606 -0.244
H 2.466 1.864 1.197
H 0.116 1.105 0.815
H 0.176 1.145 -1.697
H 1.294 -0.219 -1.651
H -0.790 -1.278 -1.942
H -2.286 0.615 -1.697
H -2.011 0.684 0.048
H -2.860 -0.688 -0.653
H -1.007 -2.593 0.168
H 0.883 -2.276 1.666
H -1.210 -0.696 2.133

Bond lengths, start to saddle to product (Å; atoms in order): C6–Cl7 1.81, 2.68, 3.68; C8–H22 1.09, 1.23, 2.33; Cl7–H22 2.67, 1.93, 1.29